Isomers by computed energy, eV (gas phase, no zero-point energy; best shapes found)

C/C=C/N=C1\CCN(C)C1O < CC/C=N/C1=CCN(C)C1O < C/C=C/N[C]CCN(C)C=O
0.00, 0.06 ± 0.03, 1.28 ± 0.03

CC1CB(O)O1 < CC(=O)CBO < C/C(O)=C/BO < CC1(O)CBO1
0.00, 0.88 ± 0.02, 1.06 ± 0.02, 1.78 ± 0.02

C=C1C=C(C(C)N)OC1 < C#C/C=C(\OC)C(C)N < C=C=C[C@@]1(OC)C[C@H]1N
0.00, 1.59 ± 0.03, 2.09 ± 0.03

C=C(C=N)SCCl < ClCSC1=CNC1 < C[C-](C=N)/[S+]=C/Cl
0.00, 0.82 ± 0.02, 1.22 ± 0.02

CCC1(O[SiH3])OC(C)=CS1 < CC[C@@H]1O[SiH2][C@@](C)(C=S)O1 < CCC(=O)OC(C)([SiH3])C=S < C/C=C1\O[C@@H](S)[C@@](C)([SiH3])O1
0.00, 0.24 ± 0.03, 0.97 ± 0.03, 1.74 ± 0.03

CC[C@@H](C)[C@@H](C)OC=O < C[C@@H]1[C@@H](C)[C@@H](O)O[C@@H]1C < C[C@@H]1[C@@H](C)[C@H](O)C[C@H]1O < C[C@@H]([C@@H](C)O)[C@@H](C)C=O
0.00, 0.14 ± 0.02, 0.27 ± 0.02, 0.55 ± 0.02

C#C/C(C)=C\C=C/C < CC1=C=CCC=CC1 < C#CC(=C)C/C=C/C < C#C[C@@]1(C)C[C@H]1C=C < C=C=CCC(C)=C=C
0.00, 0.17 ± 0.01, 0.29 ± 0.01, 0.57 ± 0.01, 0.80 ± 0.01

CC[C@@H]1CC(C)=N[C@@H]1C < C/C=C1/CCC(C)(N)C1 < C/C=C(/CC)CC(C)=N < CCC(=CC(C)=N)CC < C=C[C@@]1(CC)C[C@@]1(C)N
0.00, 0.27 ± 0.03, 0.64 ± 0.03, 0.65 ± 0.03, 1.39 ± 0.03

Br/C=C1\C=NCS1 < C=N/C=C/C(=S)Br < C=N/C=C(/Br)C=S < C=NC1S/C1=C\Br < C=N[C@@H]1C(=S)[C@H]1Br < C=N[C]C(Br)C=S
0.00, 0.75 ± 0.02, 0.93 ± 0.02, 1.32 ± 0.02, 1.96 ± 0.02, 2.24 ± 0.02

CC12ON1CN(O)C2=O < C=C1ONCN(O)C1=O < C=NOC(=C)C(=O)NO < C=NOC(=C)/C(O)=N/O
0.00, 0.03 ± 0.03, 0.23 ± 0.03, 0.38 ± 0.03